Easiest reactions found, calculated (gas phase, no zero-point energy; products apart; closed-shell steps only; machine-learned potential)

CCC(C)=C=C(C)CC

| product | reaction energy (kcal/mol) | barrier (kcal/mol) | kind |
|---|---|---|---|
| C=C.CC#CC(C)CC | 28.3 ± 0.4 | 60.1 ± 0.4 | loss of ethylene |


CS(=O)(=O)CC(=O)C(=O)Cc1ccc(C(F)(F)F)cc1

| product | reaction energy (kcal/mol) | barrier (kcal/mol) | kind |
|---|---|---|---|
| C=S1(=O)CC(=O)C(O)(Cc2ccc(C(F)(F)F)cc2)O1 | 39.3 ± 1.4 | 50.4 ± 1.4 |  |


B[C@H]1CS[C@H](C=O)[C@@H]1N

| product | reaction energy (kcal/mol) | barrier (kcal/mol) | kind |
|---|---|---|---|
| BC(C=N)CS/C=C\O | 19.7 ± 0.6 | 38.0 ± 0.6 |  |
| [BH2-]=C1CS[C@H](C=O)[C@@H]1[NH3+] | 21.3 ± 0.6 | 42.0 ± 0.6 | [1,3] hydrogen shift |
| NC1C2[BH2-]C2[S+]2C(O)C12 | 37.8 ± 0.6 | 46.0 ± 0.6 |  |
| B[C@H]1CS[C@H]2[C@@H]1N[C@H]2O | 7.0 ± 0.7 | 55.5 ± 0.7 |  |
| B[C@H]1CS/C(=C/O)[C@@H]1N | 9.1 ± 0.6 | 71.0 ± 0.7 | [1,3] hydrogen shift |


C[C@H](F)C[C@H](S)CO

| product | reaction energy (kcal/mol) | barrier (kcal/mol) | kind |
|---|---|---|---|
| C/C=C/C(S)CO.F | 14.7 ± 0.6 | 60.6 ± 0.6 | loss of hydrogen fluoride |
| C=CCC(S)CO.F | 18.6 ± 0.6 | 61.5 ± 0.6 | loss of hydrogen fluoride |
| C=C(S)CC(C)F.O | 11.3 ± 0.6 | 69.9 ± 0.6 | loss of water |
| CC(F)/C=C/CO.S | 23.4 ± 0.6 | 75.4 ± 0.6 | loss of hydrogen sulfide |
| CC(C)F.OCC=S | 21.5 ± 0.6 | 81.6 ± 0.6 |  |
| C[C@H](CF)[C@H](S)CO | 3.3 ± 0.6 | 94.1 ± 0.6 |  |
| C=O.CC(F)CCS | 21.0 ± 0.6 | 97.2 ± 0.6 | loss of formaldehyde |
| CC(F)CC=S.CO | 26.8 ± 0.6 | 111.1 ± 0.6 | loss of methanol |


C[C@H]1[C@H](N)[C@@]1(C)CC[SiH3]

| product | reaction energy (kcal/mol) | barrier (kcal/mol) | kind |
|---|---|---|---|
| C/C(=C\N)C(C)CC[SiH3] | -9.2 ± 0.6 | 69.8 ± 2.1 |  |
| C=C(CC[SiH3])C(N)CC | -5.4 ± 0.6 | 72.4 ± 0.7 |  |
| C[C-]1[C@H]([NH3+])[C@@]1(C)CC[SiH3] | 72.5 ± 0.6 | 75.0 ± 0.6 | [1,3] hydrogen shift |
| CCC(C)(C=N)CC[SiH3] | -10.8 ± 0.6 | 85.4 ± 0.7 |  |


O=C(CS)C(=O)CCCl

| product | reaction energy (kcal/mol) | barrier (kcal/mol) | kind |
|---|---|---|---|
| O=C1CSC1(O)CCCl | 2.5 ± 0.6 | 35.2 ± 0.6 |  |
| O=C(CCCl)C1(O)CS1 | 2.6 ± 0.6 | 42.0 ± 0.6 |  |
| C=S.O=C=C(O)CCCl | 51.8 ± 0.6 | 56.0 ± 0.6 |  |
| C=S.O=CC(=O)CCCl | 33.2 ± 0.6 | 71.2 ± 2.1 |  |
| O=C(CS)/C(O)=C/CCl | 3.1 ± 0.6 | 74.8 ± 0.6 | [1,3] hydrogen shift |